[1,3] shift of a group, calculated (gas phase, no zero-point energy; closed-shell steps only)

barrier, reaction energy in kJ/mol
F[C@@H]1C[C@@H]1C(Cl)=C=S | FC1CC=C(Cl)C1=S | 189 ± 9 | -158 ± 2
O=C/C=C\N1C=C1 | O=CC1C=CN=C1 | 93 ± 2 | -314 ± 2
C=C=C(SF)C(F)C=C | C=CC(F)C(=S)C(=C)F | 210 ± 9 | -113 ± 3
O=C(S)C1(Cl)CO1 | SC1=C(Cl)OCO1 | 206 ± 2 | +26 ± 2
CC#CN(S)CN | CC(S)=C=NCN | 194 ± 9 | -94 ± 2
C[C@@H]1C[C@H]1/C=C1/C=CC=[O+]1 | C[C@@H]1CC=C[C@]12C=CC=[O+]2 | 133 ± 2 | -30 ± 2
C=NOC=C=C(C)N | C=N/C(C=O)=C(/C)N | 142 ± 9 | -265 ± 2
CNC(O)SC | C[NH+](C)C(O)[S-] | 277 ± 2 | +59 ± 2
C=C(N)OCC(C)C | CC(C)CCC(N)=O | 279 ± 2 | -129 ± 2
C#CC1(C(=O)[SiH3])CCCO1 | O=C([SiH3])C=C=C1CCCO1 | 184 ± 3 | -28 ± 3
C/N=N/[C@@]1(C#N)[C@H](Cl)[C@@H]1N | CN1N=C(C#N)[C@H](Cl)[C@@H]1N | 99 ± 3 | -126 ± 3
C/C(SC=O)=C(\O)CN | CC(=S)C(O)(C=O)CN | 181 ± 3 | +25 ± 3
CC(C)=CC(N)S | CC(C)(S)/C=C/N | 144 ± 2 | -12 ± 2
COC1=C(Br)SCC(=O)O1 | CC1(Br)SCC(=O)OC1=O | 286 ± 3 | -131 ± 3
CO[SiH2]/C(=C\Cl)OCS | CO[SiH2]C(=O)C(Cl)CS | 266 ± 9 | -78 ± 3